Easiest reactions found, calculated (gas phase, electronic energies; relative to separate molecules; from a machine-learned potential, ±0.6 kcal/mol)

From C#CCl.C/C(=C\S)CN
1. C/C(=C/N)C(S)/C=C/Cl; Ea = 32.4 kcal/mol   ΔE = -48.5 kcal/mol
2. C=C(CN)C(S)/C=C/Cl; Ea = 34.3 kcal/mol   ΔE = -42.6 kcal/mol
3. C=C(Cl)C(S)C(=C)CN; Ea = 34.4 kcal/mol   ΔE = -42.3 kcal/mol